Easiest reactions found, calculated (gas phase, no zero-point energy; products apart; machine-learned potential)

From COC(=C=C=O)C1CO1

| product | barrier (kJ/mol) | reaction energy (kJ/mol) |
|---|---|---|
| COC1=C2C(=O)OCC12 | 218 ± 9 | 14 ± 2 |
| COC#CC(=O)CC=O | 237 ± 2 | -13 ± 2 |
| COC1=COCC1=C=O | 249 ± 2 | -69 ± 2 |
| C=O.O=CC#CC1CO1 | 260 ± 2 | 125 ± 2 |
| COC(=C=C=O)C(C)=O | 260 ± 9 | -111 ± 2 |

From C=CC1=C(O)SN(C)N1C

| product | barrier (kJ/mol) | reaction energy (kJ/mol) |
|---|---|---|
| C/C=C1\C(=O)SN(C)N1C | 92 ± 3 | -73 ± 3 |
| C=CC(=C=O)N(C)N(C)S | 256 ± 3 | 66 ± 3 |

From C=C(Br)S/C(C)=C(/C)O

| product | barrier (kJ/mol) | reaction energy (kJ/mol) |
|---|---|---|
| C=CBr.CC(=O)C(C)=S | 219 ± 3 | 67 ± 3 |
| C=C(O)[C@@]1(C)S[C@]1(C)Br | 253 ± 3 | -7 ± 3 |
| C=C(Br)SC(C)C(C)=O | 293 ± 3 | -19 ± 3 |
| C#CBr.CC(=S)C(C)O | 300 ± 3 | 197 ± 3 |